Isomers, calculated energies in kcal/mol (electronic energies, gas phase; best shapes found; from a machine-learned potential, ±0.6 kcal/mol)

CO[Si](C)(C)CS  0.0
COC[Si](C)(C)S  18.1
CO[C@@H](C)[Si@H](C)S  29.3
COC(S)[SiH](C)C  42.3

CC(C)=C=C(F)N1CC=C1C  0.0
C=C/N=C(\C)C(C)(C)C#CF  4.1
C=N/C=C(/C)C(C)(C)C#CF  11.2
CC(C)(C#CF)[C@@]1(C)[C@@H]2CN21  34.5
CC(C)(C#CF)C1(C)[C-]2C[NH+]21  76.1

OC1(F)C=CCO1  0.0
O=C1CCOC1F  1.7
O=C(F)C1CCO1  13.2
OC1=C(F)OCC1  20.6
F[C@@]12OCC[C@@H]1O2  21.3

N#CCC(=O)[O-]  0.0
N#C/C=C(\[O-])O  7.6
N#C/C([O-])=C/O  31.6
N=C=C=C([O-])O  46.2
O=C(O)C1[C-]=N1  59.4

FC1=C(OCBr)CC=C1  0.0
F/C(OCBr)=C1\C=CC1  23.0
F[C@@]1(C2=CCC2)O[C@@H]1Br  23.7
C=CC=C=C(F)OCBr  32.6
F[C@@]1(OCBr)[C@@H]2C=C[C@@H]21  43.3
FC(OCBr)C1=CC=C1  54.3

CC1=CS[C@H]([C@@H](C)[C@H](O)P)C1  0.0
C/C(C=S)=C/C[C@@H](C)[C@H](O)P  15.9
C/C(=C/S)[C@@H]1C[C@@]1(C)[C@H](O)P  24.5